Calculated reaction path (electronic energies, gas phase; ±3 kJ/mol)

C=CC1=C(CC)ON1 → C=CC(=N)C(=O)CC (ring opening)

Reactant (Å):
C -1.97 2.14 -1.30
C -1.45 0.94 -1.01
C -0.60 0.69 0.11
N -0.14 1.63 1.12
O 0.59 0.49 1.73
C 0.14 -0.29 0.66
C 0.63 -1.66 0.43
C 2.14 -1.71 0.16
H -2.61 2.27 -2.16
H -1.74 3.01 -0.70
H -1.68 0.08 -1.64
H -0.87 1.83 1.80
H 0.39 -2.28 1.30
H 0.07 -2.07 -0.42
H 2.38 -1.14 -0.75
H 2.69 -1.27 0.98
H 2.47 -2.73 0.02

Transition state (Å), 78 kJ/mol above it:
C -1.98 2.09 -1.36
C -1.26 1.00 -1.06
C -0.54 0.84 0.17
N -0.28 1.89 1.09
O 0.94 0.55 1.65
C 0.29 -0.11 0.70
C 0.52 -1.56 0.47
C 1.99 -1.87 0.15
H -2.45 2.20 -2.32
H -2.10 2.89 -0.65
H -1.17 0.19 -1.78
H -0.66 1.64 2.00
H 0.22 -2.09 1.38
H -0.13 -1.89 -0.33
H 2.29 -1.37 -0.76
H 2.63 -1.53 0.96
H 2.13 -2.94 0.03

Product (Å), at -229 kJ/mol:
C -1.63 1.73 -1.51
C -0.88 0.81 -0.89
C -0.35 1.02 0.47
N -0.35 2.18 1.01
O 0.56 0.03 2.42
C 0.20 -0.17 1.28
C 0.32 -1.52 0.63
C 1.58 -1.58 -0.24
H -2.01 1.55 -2.50
H -1.87 2.66 -1.02
H -0.66 -0.12 -1.38
H 0.04 2.09 1.95
H 0.37 -2.26 1.43
H -0.57 -1.73 0.03
H 1.57 -0.80 -1.00
H 2.46 -1.43 0.38
H 1.66 -2.54 -0.73

Bond lengths, start to saddle to product (Å; atoms in order): N4-O5 1.48, 1.90, 2.73


CCC1=NC=C(C)CS1 → C=C(C)/C=N\C(=S)CC (ring opening)

Reactant (Å):
C 1.50 1.75 -2.25
C 0.19 2.07 -1.54
C -0.19 0.99 -0.57
N -0.99 0.05 -0.93
C -1.41 -0.91 0.00
C -0.77 -1.25 1.13
C -1.28 -2.31 2.05
C 0.54 -0.61 1.47
S 0.54 1.14 1.03
H 2.31 1.63 -1.53
H 1.77 2.55 -2.93
H 1.41 0.83 -2.81
H 0.29 3.02 -0.99
H -0.62 2.17 -2.26
H -2.33 -1.40 -0.28
H -2.20 -2.75 1.66
H -0.55 -3.11 2.17
H -1.48 -1.91 3.04
H 1.37 -1.11 0.98
H 0.72 -0.65 2.55

Transition state (Å), 168 kJ/mol above it:
C -0.41 -2.32 2.11
C -0.76 -0.84 2.31
C -0.22 -0.03 1.16
N -1.05 0.02 0.11
C -0.90 0.63 -1.05
C 0.30 0.88 -1.74
C 0.35 1.96 -2.79
C 1.43 0.27 -1.26
S 1.27 0.72 1.36
H -0.82 -2.92 2.92
H -0.82 -2.68 1.17
H 0.67 -2.46 2.09
H -1.84 -0.72 2.35
H -0.32 -0.48 3.24
H -1.81 1.07 -1.45
H 0.79 1.60 -3.72
H 0.94 2.81 -2.44
H -0.65 2.33 -3.01
H 1.36 -0.66 -0.73
H 2.42 0.58 -1.57

Product (Å), at 90 kJ/mol:
C -0.43 -2.00 1.61
C -0.54 -0.66 2.32
C -0.30 0.53 1.42
N -1.22 0.63 0.39
C -0.98 0.72 -0.85
C 0.32 0.60 -1.55
C 0.61 1.70 -2.53
C 1.13 -0.44 -1.35
S 0.79 1.70 1.74
H -0.73 -2.80 2.28
H -1.08 -2.04 0.73
H 0.59 -2.19 1.29
H -1.55 -0.54 2.72
H 0.16 -0.60 3.15
H -1.83 0.95 -1.48
H 1.52 1.49 -3.09
H 0.73 2.65 -2.01
H -0.21 1.82 -3.24
H 0.88 -1.22 -0.65
H 2.07 -0.53 -1.89

Changing bonds at start, saddle and product (Å; atoms numbered as listed): C8-S9 1.81, 2.67, 3.77